Easiest reactions found, calculated (gas phase, no zero-point energy; reactants and products apart; from a machine-learned potential)

# CC(=C=O)CC(=O)O

| product | barrier (kJ/mol) | reaction energy (kJ/mol) |
|---|---|---|
| CC1CC(=O)OC1=O | 178 ± 1 | -107 ± 1 |
| CC1=CC(O)OC1=O | 203 ± 1 | -36 ± 1 |
| CC1=C(O)OC(=O)C1 | 227 ± 1 | -22 ± 1 |
| CC1=C(O)C1.O=C=O | 296 ± 1 | +140 ± 1 |
| CC(=C=O)C=C(O)O | 302 ± 1 | +102 ± 1 |
| C=C1CC(O)OC1=O | 314 ± 1 | -20 ± 1 |
| CC(C)=C=O.O=C=O | 320 ± 1 | -24 ± 1 |

---

# N#CCC=C=O.S

| product | barrier (kJ/mol) | reaction energy (kJ/mol) |
|---|---|---|
| N#CCCC(=O)S | 144 ± 2 | -140 ± 2 |
| N#CC/C=C(\O)S | 144 ± 2 | -68 ± 2 |
| N=C1CC1C(=O)S | 184 ± 2 | +17 ± 2 |
| N#CCC(S)C=O | 203 ± 9 | -90 ± 2 |
| N=C(S)CC=C=O | 204 ± 2 | -34 ± 2 |
| O=C=CC[C]NS | 238 ± 2 | +193 ± 2 |